Addition, calculated barrier and reaction energy (gas phase, no zero-point energy; relative to separate molecules; closed-shell steps only; machine-learned potential)

barrier, reaction energy in kcal/mol
C=C(Cl)N(C)P.C=CC(O)CO → CN(P)C(C)(Cl)C/C=C(\O)CO: 37.5 ± 0.9, -31.9 ± 0.8
B[C@]12C[C@H]1C2.CPC=C=S → CP[C@@H](B[C@]12C[C@H]1C2)C=S: 9.4 ± 0.7, -32.6 ± 0.7
BC.O=[N+]([O-])OCBr → CBO[NH+]([O-])OCBr: 24.9 ± 0.7, -38.9 ± 0.6
O=C=C=C(O)O.O=CC(=S)N=O → O=C=C=C(O)OS/C(C=O)=N\O: 21.3 ± 2.2, -23.1 ± 0.8
CC(=N)OC=O.FC1=NCNC1 → C[C@@H](N[C@]1(F)CNC=N1)OC=O: 38.2 ± 0.8, -26.3 ± 0.8
N.O=C(O)CO[N+](=O)[O-] → NC(O)(O)CO[N+](=O)[O-]: 37.1 ± 0.6, 0.5 ± 0.6
Br.O=[N+]([O-])OCCc1ccccc1 → [O-][N+](O)(Br)OCCc1ccccc1: 30.2 ± 0.9, 25.5 ± 0.9
N/C(F)=C/S.S=C1COC1=S → N[C@@](F)(C=S)S[C@H]1COC1=S: 5.5 ± 0.8, -21.9 ± 0.8
CBC.O=[N+]([O-])OC[SiH3] → CB(C)O[NH+]([O-])OC[SiH3]: 25.6 ± 0.7, -33.8 ± 0.6
C=C/C=C\F.C=C1NC1=C=O → CC(/C=C\F)CC1=NC1=C=O: 24.4 ± 0.8, -27.4 ± 0.8
C=CCCO[N+](=O)[O-].C=[N+]=[N-] → C=CC(CO[N+](=O)[O-])NN=C: 53.9 ± 2.1, -14.9 ± 0.8
C#CCO[N+](=O)[O-].C#[N+][O-] → C#CCO[N+](=O)O/C=N\[O-]: 36.6 ± 2.1, 30.0 ± 2.1
N=C=CC1CO1.Nc1n[nH]cc1O → N#C[C@@H]([C@@H]1CO1)[C@@]1(O)CNN=C1N: 19.7 ± 0.9, -29.8 ± 0.9
CCO[N+](=O)[O-].[SiH4] → CCO[NH+]([O-])O[SiH3]: 50.9 ± 0.5, -20.7 ± 0.5
C=CC=C.CC#CCO[N+](=O)[O-] → C=CC(C)C(C)=C=CO[N+](=O)[O-]: 37.6 ± 0.8, -20.5 ± 0.8
CSCCN=S.S=C(Cl)C1CS1 → CSCCN([S-])/[S+]=C(/Cl)C1CS1: 9.6 ± 2.2, 1.8 ± 2.2
C#CC(F)(F)F.[CH2-][S+](C)C → C[S+](C)C/C=[C-]/C(F)(F)F: 15.4 ± 0.7, -28.3 ± 0.7
B1CC=NC1.BC=C=O → BC(C=O)B1CC=NC1: 15.0 ± 0.6, -18.4 ± 0.6
CC(=N)OC=O.FC1=NCNC1 → CC(=N)OC(O)N1CNC=C1F: 52.4 ± 0.8, 9.3 ± 0.8
FC1=NC(F)C1.O=c1[nH]cco1 → O=C1NC[C@@H]([C@@]2(F)CC(F)=N2)O1: 39.5 ± 0.9, -24.4 ± 0.8
C=CCCO[N+](=O)[O-].CN → C=CCCON(O)ONC: 55.5 ± 2.1, 31.2 ± 0.7
CBC.CO[N+](=O)[O-] → CBCON(O)OC: 47.9 ± 0.6, 7.2 ± 0.6
C[C@@]12O[C@@H]1C2=O.C[SiH2]C#N → C[SiH]=C=N[C@@]1(O)[C@H]2O[C@]21C: 47.8 ± 0.7, 33.0 ± 0.7
C=NSCC=S.N/C=C/C=N/O → CN(SCC=S)C(C=N)/C=N/O: 44.7 ± 0.8, -5.5 ± 0.8
C=[N+](C)[O-].CO[N+](=O)[O-] → CON([O-])OC[N+](C)=O: 30.0 ± 2.1, 26.4 ± 2.1